Isomers by computed energy, eV (gas phase, electronic energies; best shapes found; machine-learned potential, ±0.02 eV)

BC/C(C)=C(\C)N=C  0.00
BCC(=C)/C(C)=N\C  0.11
BCC(C)C(=C)N=C  0.23
C=CC[BH2-]C(C)=[N+]=C  0.80

CS[C@H]1C=N[C@H](C)N1  0.00
C/C=N\CC(=N)SC  0.33
C/C=N/C(C=N)SC  0.56
C=C/N=C\C(N)SC  0.87